Lowest calculated barriers found (gas phase, electronic energies; products apart; closed-shell steps only; machine-learned potential)

From C=C=C(CCN)C1CO1

| product | barrier (kcal/mol) | reaction energy (kcal/mol) | kind |
|---|---|---|---|
| C=CC(=C)C1CO1.C=N | 46.5 ± 0.6 | 7.9 ± 0.6 |  |
| C=C=C(CC=O)CCN | 50.8 ± 2.1 | -22.5 ± 0.6 |  |
| C#C/C(=C\CO)CCN | 54.1 ± 0.7 | -12.5 ± 0.6 |  |
| C=C/C(=C\C=O)CCN | 61.7 ± 2.1 | -38.0 ± 0.6 |  |
| C=C=C(CCN)C(C)=O | 62.0 ± 2.1 | -33.1 ± 0.6 |  |
| C#C/C(=C/CO)CCN | 70.2 ± 0.8 | -11.7 ± 0.6 |  |

---

From C[C@@H]1N[C@@](C)(O)C[C@H](N)O1

| product | barrier (kcal/mol) | reaction energy (kcal/mol) | kind |
|---|---|---|---|
| CC(=O)C[C@H](N)O[C@H](C)N | 44.1 ± 0.7 | 9.6 ± 0.7 |  |
| CC1=N[C@@H](C)O[C@@H](N)C1.O | 49.8 ± 0.7 | 8.7 ± 0.7 | loss of water |
| C=C1C[C@H](N)O[C@H](C)N1.O | 50.5 ± 0.7 | 16.2 ± 0.7 | loss of water |
| CC(=O)N[C@@H](C)O[C@H](C)N | 75.2 ± 0.7 | -5.5 ± 0.7 |  |
| [CH2-][C@]1(O)C[C@H](N)O[C@H](C)[NH2+]1 | 76.0 ± 0.7 | 67.6 ± 0.7 | [1,3] hydrogen shift |

---

From C#C[C@@]1(OC)[C@H](CC)[C@]1(F)S

| product | barrier (kcal/mol) | reaction energy (kcal/mol) | kind |
|---|---|---|---|
| C=C=C(OC)C(CC)C(F)=S | 34.8 ± 0.8 | -21.6 ± 0.8 |  |
| C#C[C@]1(OC)C(=S)[C@H]1CC.F | 50.9 ± 0.8 | 17.4 ± 0.8 | loss of hydrogen fluoride |
| C=C=C1[C@H](CC)[C@]1(F)S.C=O | 55.6 ± 0.8 | 16.0 ± 0.8 | loss of formaldehyde |
| C#CC(CCC)(OC)C(F)=S | 58.0 ± 0.8 | -13.9 ± 0.8 |  |

---

From C1C[C@@H]2[NH2+][C@@H]2C1

| product | barrier (kcal/mol) | reaction energy (kcal/mol) | kind |
|---|---|---|---|
| [NH3+]C1CC=CC1 | 37.3 ± 0.4 | -7.4 ± 0.4 |  |
| NC1C[CH+]CC1 | 41.9 ± 0.5 | 36.3 ± 0.4 |  |
| NC1[CH+]CCC1 | 47.5 ± 0.4 | 46.3 ± 0.4 | ring opening |
| C1=[NH+]CCCC1 | 63.4 ± 0.4 | -15.9 ± 0.4 |  |

---

From CC(Br)/C(O)=C\Br

| product | barrier (kcal/mol) | reaction energy (kcal/mol) | kind |
|---|---|---|---|
| C/C=C(\O)C(Br)Br | 45.2 ± 2.1 | 1.5 ± 0.5 | [1,3] shift of a group |
| Br.C=C/C(O)=C\Br | 50.2 ± 0.5 | 20.2 ± 0.5 | loss of hydrogen bromide |
| CC(Br)C(=O)CBr | 58.0 ± 0.5 | -10.5 ± 0.5 | [1,3] hydrogen shift |
| CC(Br)C#CBr.O | 77.9 ± 0.5 | 36.5 ± 0.5 | loss of water |
| CC(Br)=C=CBr.O | 83.1 ± 0.5 | 29.8 ± 0.5 | loss of water |
| CC(Br)/C(Br)=C\O | 91.8 ± 0.5 | 1.6 ± 0.5 |  |
| CCBr.O=C=CBr | 95.8 ± 0.5 | 23.2 ± 0.5 |  |

---

From CCC1(OC)C(=O)CC=C1C

| product | barrier (kcal/mol) | reaction energy (kcal/mol) | kind |
|---|---|---|---|
| C=O.CCC1=C(C)CCC1=O | 44.1 ± 0.4 | 2.4 ± 0.5 | loss of formaldehyde |
| C=O.CCC1=C(O)CC=C1C | 55.0 ± 0.4 | 19.1 ± 0.5 | loss of formaldehyde |
| CCC1=C(C)C=CC1=O.CO | 60.7 ± 0.5 | 16.1 ± 0.5 | loss of methanol |
| CC/C(OC)=C(C)\C=C/C=O | 69.3 ± 0.4 | 22.7 ± 0.5 |  |
| CC.COC1=C(C)C=CC1=O | 76.7 ± 2.0 | 25.4 ± 0.4 | loss of ethane |
| CCC1(OC)C(C)=CC=C1O | 79.8 ± 0.4 | 10.5 ± 0.4 | [1,3] hydrogen shift |
| C=C=CCC(=O)C(CC)OC | 120.4 ± 0.6 | 35.7 ± 0.4 |  |

---

From C=CC1=C(C)CNN1

| product | barrier (kcal/mol) | reaction energy (kcal/mol) | kind |
|---|---|---|---|
| C=C1CNN/C1=C/C | 41.5 ± 0.6 | 4.0 ± 0.6 | [1,5] hydrogen shift |
| CC12CC=C1NNC2 | 56.6 ± 0.6 | 22.4 ± 0.6 | ring closure (ring of 4) |

---

From CNC1=N[C@@H](O)[C@@H]1O

| product | barrier (kcal/mol) | reaction energy (kcal/mol) | kind |
|---|---|---|---|
| CNC(=C\O)/N=C/O | 22.7 ± 0.6 | -5.0 ± 0.6 | ring opening |
| CNC(=N)C(O)C=O | 49.7 ± 0.6 | -18.3 ± 0.6 |  |
| CNC1=C(O)C(O)N1 | 86.2 ± 0.6 | 15.6 ± 0.6 | [1,3] hydrogen shift |